[R]C=CCCl with 1-methoxybutadiene ([4+2] cycloaddition): calculated barriers against R (electronic energies, gas phase; relative to separate molecules; lowest routes found; from a machine-learned potential, ±0.8 kcal/mol)

R = aminomethyl: C=C/C=C/OC.NC/C=C/CCl → CO[C@@H]1C=CC[C@H](CN)[C@H]1CCl

| R | barrier (kcal/mol) | reaction energy (kcal/mol) |
|---|---|---|
| cyano | 20.9 | -41.5 |
| silyl | 21.3 | -38.6 |
| ethynyl | 23.0 | -37.2 |
| 2-furyl | 25.5 | -40.4 |
| aminomethyl | 27.9 | -41.1 |